[1,3] hydrogen shift: 25 computed examples (electronic energies, gas phase; closed-shell steps only)

barrier, reaction energy in kJ/mol
CC1OC(=O)C(O)=C=C1N | CC1OC(=O)C(=O)C=C1N | 111 ± 3 | -168 ± 3
CCc1nc(=S)[nH][nH]c1=O | CCc1nc(S)n[nH]c1=O | 111 ± 3 | -54 ± 3
Oc1cc(F)cn1S | OC1=[N+]([S-])CC(F)=C1 | 170 ± 2 | -19 ± 2
[NH3+]Cc1cccs1 | NCC1C=CC=[S+]1 | 184 ± 2 | 86 ± 2
[NH3+]Cc1ccco1 | NCC1C=CC=[O+]1 | 193 ± 2 | 78 ± 2
CNC(=C=C(C)N)CF | C/N=C(/C=C(\C)N)CF | 202 ± 3 | -65 ± 3
CC/C=C(/N)NCC | CC/C=C(/[NH3+])[N-]CC | 218 ± 2 | 183 ± 2
C=CCC(=O)CC(=O)O | C=CC/C(O)=C\C(=O)O | 244 ± 2 | 20 ± 2
CPC1=CCC(C)=CN1 | C/P=C1\[CH-]CC(C)=C[NH2+]1 | 246 ± 3 | 196 ± 3
C=C(C)C(=O)CC(=O)O | C=C(C)/C(O)=C/C(=O)O | 249 ± 2 | -15 ± 2
O=C(O)CC(=O)[SiH3] | O=C(O)CC(O)=[SiH2] | 261 ± 2 | 102 ± 2
N#CCC(=O)CC(=O)O | N#CC/C(O)=C\C(=O)O | 261 ± 3 | 23 ± 3
COCC(=O)CC(=O)O | COC/C(O)=C/C(=O)O | 262 ± 2 | -2 ± 2
CN(N)C=C=C=CNO | C/[N+](N)=C\C#CCN[O-] | 265 ± 9 | 100 ± 9
O=C(O)CC(=O)B(O)O | O=C(O)/C=C(/O)B(O)O | 266 ± 3 | 19 ± 3
C=CCC(=O)CC(=O)O | C=CCC(=O)C=C(O)O | 283 ± 2 | 24 ± 2
[NH3+]CC(=O)O | [NH3+]C=C(O)O | 295 ± 2 | 84 ± 2
COCC(=O)CC(=O)O | CO/C=C(/O)CC(=O)O | 296 ± 2 | 36 ± 2
C=C(OC)C(C)C(C)=O | C=C(OC)/C(C)=C(\C)O | 299 ± 2 | 44 ± 2
[NH3+]CCC(=O)O | [NH3+]CC=C(O)O | 312 ± 2 | 91 ± 2
CC(C)C(=O)CC(=O)O | CC(C)=C(O)CC(=O)O | 313 ± 2 | 35 ± 2
CCC(=O)CC(=O)O | C/C=C(\O)CC(=O)O | 314 ± 1 | 34 ± 1
O=C1C=COC(F)C1=O | O=C1C(O)=C=COC1F | 315 ± 3 | 191 ± 3
CC#CC(C)(OC)C(=O)CC | CC#CC(C)(OC)/C(O)=C/C | 326 ± 2 | 40 ± 2
N=C=C1C=NC1 | N=CC1=CN=C1 | 346 ± 2 | 110 ± 2